Easiest reactions found, calculated (gas phase, electronic energies; reactants and products apart; closed-shell steps only)

C=CC(=C)C.CC(N)=O

| product | barrier (kJ/mol) | reaction energy (kJ/mol) |
|---|---|---|
| C=CC(C)(C)OC(C)=N | 180 ± 3 | 3 ± 3 |
| CC1=CCC(C)(N)OC1 | 180 ± 3 | -38 ± 3 |
| C=C(C)CCOC(C)=N | 190 ± 3 | -1 ± 3 |
| C=CC(=C)CC(C)(N)O | 191 ± 3 | 11 ± 3 |
| C=CC(=C)C.CC(=N)O | 198 ± 3 | 44 ± 3 |
| C=CC(C)COC(C)=N | 199 ± 3 | 6 ± 3 |
| C=C(C)CCOC(=C)N | 224 ± 3 | 49 ± 3 |
| C/C=C(/C)CCC(N)=O | 232 ± 9 | -86 ± 3 |
| C=C(C)CCNC(C)=O | 281 ± 3 | -70 ± 3 |
| C=CC(C)CNC(C)=O | 295 ± 3 | -63 ± 3 |
| C=C=C(C)COC(C)N | 305 ± 3 | 117 ± 3 |


C=CC(=S)C=C.CC1=CSC1O

| product | barrier (kJ/mol) | reaction energy (kJ/mol) |
|---|---|---|
| C=CC1=CC[C@]2(C)[C@H](S1)S[C@@H]2O | 19 ± 4 | -208 ± 4 |
| C=C=C(C=C)S[C@H]1S[C@@H](O)[C@@H]1C | 118 ± 4 | -51 ± 4 |
| C=C/C(S)=C/CC1(O)SC=C1C | 165 ± 4 | -111 ± 4 |


C=COC.O=CCCl

| product | barrier (kJ/mol) | reaction energy (kJ/mol) |
|---|---|---|
| COC(C)O/C=C/Cl | 134 ± 2 | -47 ± 2 |
| COC(Cl)CCC=O | 272 ± 3 | -116 ± 2 |


C=CCS(C)(=O)=O

| product | barrier (kJ/mol) | reaction energy (kJ/mol) |
|---|---|---|
| C=CC=S(C)(=O)O | 254 ± 2 | 178 ± 2 |
| C=CCS(=C)(=O)O | 265 ± 2 | 195 ± 2 |
| C=S1(=O)CCCO1 | 344 ± 9 | 161 ± 2 |
| CS1(=O)(O)C=CC1 | 345 ± 2 | 257 ± 2 |
| CC1CS(=O)(=O)C1 | 391 ± 2 | -13 ± 2 |
| C=COS(=C)(C)=O | 394 ± 2 | 232 ± 2 |
| C#C.C=S(C)(=O)O | 425 ± 2 | 355 ± 2 |
| CS(=O)(=O)C1CC1 | 444 ± 2 | 20 ± 2 |


O=S(=O)(O)O/C=C/CC(F)(F)F

| product | barrier (kJ/mol) | reaction energy (kJ/mol) |
|---|---|---|
| O=CCCC(F)(F)F.O=S(=O)=O | 123 ± 4 | 61 ± 4 |
| O/C=C/CC(F)(F)F.O=S(=O)=O | 167 ± 4 | 92 ± 4 |
| O=S1(=O)OCC(CC(F)(F)F)O1 | 244 ± 4 | -24 ± 4 |
| F.O=S(=O)(O)O/C=C/C=C(F)F | 319 ± 4 | 116 ± 4 |
| O=S12(O)O[C@H](CC(F)(F)F)[C@H]1O2 | 336 ± 4 | 269 ± 4 |


CC(=O)Cl.FB(F)F

| product | barrier (kJ/mol) | reaction energy (kJ/mol) |
|---|---|---|
| CC(=O)F.FB(F)Cl | 86 ± 2 | 49 ± 2 |
| CC(F)(Cl)OB(F)F | 105 ± 2 | 25 ± 2 |
| F.O=C(Cl)CB(F)F | 264 ± 2 | 136 ± 2 |


CC(=O)CF.CC(=O)O

| product | barrier (kJ/mol) | reaction energy (kJ/mol) |
|---|---|---|
| CC(=O)OC(C)(O)CF | 35 ± 3 | -45 ± 3 |
| C=C(O)OC(C)(O)CF | 157 ± 3 | 76 ± 3 |
| C/C(=C\F)OC(C)(O)O | 175 ± 3 | 69 ± 3 |
| CC(=O)OC(C)=O.CF | 297 ± 3 | 11 ± 3 |


CC(=O)C(N)=O.CN

| product | barrier (kJ/mol) | reaction energy (kJ/mol) |
|---|---|---|
| CNC(C)(O)C(N)=O | 92 ± 2 | -65 ± 2 |
| CNC(=O)C(C)=O.N | 176 ± 2 | -25 ± 2 |